Easiest reactions found, calculated (gas phase, electronic energies; products apart; closed-shell steps only)

Reactant: C=C1NC1CNC
Product: CNCC1CC1=N
Barrier: 42.1 ± 2.1 kcal/mol
Reaction energy: -5.4 ± 0.5 kcal/mol

Reactant: C=C1NC1CNC
Product: C=C=NCCNC
Barrier: 56.3 ± 0.5 kcal/mol
Reaction energy: -13.6 ± 0.5 kcal/mol

Reactant: C=C1NC1CNC
Product: C=NC.CC1=CN1
Barrier: 68.5 ± 0.5 kcal/mol
Reaction energy: 47.6 ± 0.5 kcal/mol

Reactant: C=C1NC1CNC
Product: CNC[C@H]1[C@@H]2CN12
Barrier: 69.2 ± 0.5 kcal/mol
Reaction energy: 5.2 ± 0.5 kcal/mol

* * *

Reactant: CC[C@H](C)[C@@](O)(S)CC
Product: CCC(=S)C(C)CC.O
Barrier: 39.5 ± 0.6 kcal/mol
Reaction energy: 9.2 ± 0.6 kcal/mol

Reactant: CC[C@H](C)[C@@](O)(S)CC
Product: CCC(=O)C(C)CC.S
Barrier: 43.2 ± 0.7 kcal/mol
Reaction energy: 5.9 ± 0.6 kcal/mol

Reactant: CC[C@H](C)[C@@](O)(S)CC
Product: C/C=C(\O)C(C)CC.S
Barrier: 53.5 ± 0.7 kcal/mol
Reaction energy: 17.7 ± 0.7 kcal/mol

Reactant: CC[C@H](C)[C@@](O)(S)CC
Product: CCC(O)=S.CCCC
Barrier: 69.8 ± 0.6 kcal/mol
Reaction energy: 6.7 ± 0.6 kcal/mol

Reactant: CC[C@H](C)[C@@](O)(S)CC
Product: CC.CCC(C)C(=O)S
Barrier: 85.5 ± 0.6 kcal/mol
Reaction energy: 2.8 ± 0.6 kcal/mol

Reactant: CC[C@H](C)[C@@](O)(S)CC
Product: CCC(=O)S.CCCC
Barrier: 86.0 ± 0.6 kcal/mol
Reaction energy: 4.2 ± 0.6 kcal/mol

* * *

Reactant: C[C@H]1C[C@H](CO)CCS1
Product: CCCC(CO)CC=S
Barrier: 75.3 ± 2.1 kcal/mol
Reaction energy: 20.8 ± 0.6 kcal/mol

Reactant: C[C@H]1C[C@H](CO)CCS1
Product: C=C1CCSC(C)C1.O
Barrier: 76.7 ± 0.6 kcal/mol
Reaction energy: 8.4 ± 0.6 kcal/mol

Reactant: C[C@H]1C[C@H](CO)CCS1
Product: CCC(CO)CC(C)=S
Barrier: 76.8 ± 2.1 kcal/mol
Reaction energy: 15.5 ± 0.6 kcal/mol

Reactant: C[C@H]1C[C@H](CO)CCS1
Product: CC1C=CCCS1.CO
Barrier: 90.5 ± 2.1 kcal/mol
Reaction energy: 25.9 ± 0.6 kcal/mol

Reactant: C[C@H]1C[C@H](CO)CCS1
Product: C=O.CC1CCCCS1
Barrier: 93.0 ± 0.7 kcal/mol
Reaction energy: 18.3 ± 0.6 kcal/mol

Reactant: C[C@H]1C[C@H](CO)CCS1
Product: OCC1CCCSCC1
Barrier: 100.8 ± 0.6 kcal/mol
Reaction energy: 7.5 ± 0.6 kcal/mol

* * *

Reactant: OC1=C(Cl)C(Cl)(C(O)O)N1
Product: N=C(O)/C(Cl)=C(/Cl)C(O)O
Barrier: 26.8 ± 0.7 kcal/mol
Reaction energy: -16.6 ± 0.7 kcal/mol

Reactant: OC1=C(Cl)C(Cl)(C(O)O)N1
Product: Cl.OC1=C(Cl)C(C(O)O)=N1
Barrier: 39.7 ± 0.7 kcal/mol
Reaction energy: 43.7 ± 0.7 kcal/mol

Reactant: OC1=C(Cl)C(Cl)(C(O)O)N1
Product: O.O=CC1(Cl)NC(O)=C1Cl
Barrier: 47.8 ± 0.7 kcal/mol
Reaction energy: 12.4 ± 0.7 kcal/mol

Reactant: OC1=C(Cl)C(Cl)(C(O)O)N1
Product: NC(Cl)(C(Cl)=C=O)C(O)O
Barrier: 53.7 ± 0.7 kcal/mol
Reaction energy: -12.3 ± 0.7 kcal/mol

Reactant: OC1=C(Cl)C(Cl)(C(O)O)N1
Product: OC1=N[C@](Cl)(C(O)O)[C@H]1Cl
Barrier: 81.8 ± 0.8 kcal/mol
Reaction energy: -12.9 ± 0.7 kcal/mol

* * *

Reactant: C=C/C=[O+]\C(C)=O
Product: CC1=[O+]CC=CO1
Barrier: 13.8 ± 0.3 kcal/mol
Reaction energy: -11.4 ± 0.3 kcal/mol

Reactant: C=C/C=[O+]\C(C)=O
Product: C=C=COC(C)=[OH+]
Barrier: 34.8 ± 0.4 kcal/mol
Reaction energy: 15.8 ± 0.3 kcal/mol

* * *

Reactant: C[C@H]1C[C@]1(N)F
Product: CC1CC1=N.F
Barrier: 56.0 ± 0.4 kcal/mol
Reaction energy: 25.5 ± 0.4 kcal/mol

Reactant: C[C@H]1C[C@]1(N)F
Product: CC1C=C1N.F
Barrier: 60.2 ± 0.4 kcal/mol
Reaction energy: 38.5 ± 0.4 kcal/mol

Reactant: C[C@H]1C[C@]1(N)F
Product: CC1=C(N)C1.F
Barrier: 60.2 ± 0.4 kcal/mol
Reaction energy: 36.9 ± 0.4 kcal/mol

Reactant: C[C@H]1C[C@]1(N)F
Product: C[C@H]1[CH-][C@]1([NH3+])F
Barrier: 80.5 ± 0.4 kcal/mol
Reaction energy: 75.3 ± 0.4 kcal/mol